Isomers, calculated energies in kcal/mol (gas phase, electronic energies; best shapes found; ±0.7 kcal/mol)

C=C1CCCOC(Cl)(Cl)O1  0.0
C=CCC(=C)OC(O)(Cl)Cl  12.8
C=COC(Cl)(Cl)OC(=C)C  20.6
C#CCCCOC(O)(Cl)Cl  22.7
C=C=CCCOC(O)(Cl)Cl  23.0

C[C@]12CC[C@](C)(N1)C(=O)O2  0.0
CC1=CCC(C)(N)C(=O)O1  11.7
C=CC(C)OC(=O)C(C)=N  28.4
CC(=O)/C=C\C(C)(N)C=O  35.7
C=C=CCC(C)(N)C(=O)O  36.8

C/C=C/CCCC(C)=C=O  0.0
C=C(CC)C(C)OC#CC  33.1
CC#COC(C)C1CCC1  37.8

C[C@@]12CCC[C@@]13N=CCC[C@@H]23  0.0
C=C/N=C1\CCCC1(C)C=C  11.3
C=C1[C@@]2(C)CCC[C@@]12/N=C/C  25.7